Computed reactions and their energies (gas phase, electronic energies; products apart; closed-shell steps only; machine-learned potential)

{
 "reactant": "COCCC(=O)C(=O)Cc1cccs1",
 "reactions_kj_mol": [
  {
   "product": "C=CC(=O)C(=O)Cc1cccs1.CO",
   "reaction_energy": 75,
   "error": 4,
   "type": "loss of methanol"
  },
  {
   "product": "COCCC(=O)C(=O)Cc1cc[c-][sH+]1",
   "reaction_energy": 341,
   "error": 4,
   "type": "[1,2] hydrogen shift"
  },
  {
   "product": "COC[C@H]1C(=O)C(=O)C[C@H]2C=C[C@H]1S2",
   "reaction_energy": 299,
   "error": 4
  }
 ]
}

{
 "reactant": "C=CCC(=O)C(=O)CCl",
 "reactions_kj_mol": [
  {
   "product": "CC1CC(=O)/C(=C\\Cl)O1",
   "reaction_energy": -23,
   "error": 3
  },
  {
   "product": "C=CCC1(O)O/C1=C/Cl",
   "reaction_energy": 145,
   "error": 3
  },
  {
   "product": "O=C1CCCO/C1=C\\Cl",
   "reaction_energy": -22,
   "error": 3
  },
  {
   "product": "C=CCC(=O)/C(O)=C\\Cl",
   "reaction_energy": 17,
   "error": 3,
   "type": "[1,3] hydrogen shift"
  },
  {
   "product": "C=CCC(=O)/C(O)=C/Cl",
   "reaction_energy": 2,
   "error": 3,
   "type": "[1,3] hydrogen shift"
  }
 ]
}

{
 "reactant": "COCCC(=O)C(=O)CNC(C)=O",
 "reactions_kj_mol": [
  {
   "product": "COCCC(=O)/C(O)=C/NC(C)=O",
   "reaction_energy": 13,
   "error": 4
  },
  {
   "product": "COCCC1(O)OC(C)=NCC1=O",
   "reaction_energy": 30,
   "error": 4
  },
  {
   "product": "C=C1NCC(O)(C(=O)CCOC)O1",
   "reaction_energy": 85,
   "error": 4
  },
  {
   "product": "C=NC(C)=O.COCCC(O)=C=O",
   "reaction_energy": 248,
   "error": 4
  },
  {
   "product": "C=NC(C)=O.COCCC=O.[C-]#[O+]",
   "reaction_energy": 174,
   "error": 4
  }
 ]
}

{
 "reactant": "COc1ccc(CC(=O)C(C)=O)cc1",
 "reactions_kj_mol": [
  {
   "product": "C=O.CC(=O)C(=O)Cc1ccccc1",
   "reaction_energy": 55,
   "error": 2,
   "type": "loss of formaldehyde"
  }
 ]
}

{
 "reactant": "C#CCC(=O)C(=O)CC(N)=O",
 "reactions_kj_mol": [
  {
   "product": "C#C/C=C1\\OC(N)(O)CC1=O",
   "reaction_energy": 40,
   "error": 3
  },
  {
   "product": "C#CCC1(O)OC(N)=CC1=O",
   "reaction_energy": 19,
   "error": 3
  },
  {
   "product": "C#CCC1(O)NC(=O)CC1=O",
   "reaction_energy": -31,
   "error": 3
  },
  {
   "product": "C#CCC(=O)C(=O)CC(=N)O",
   "reaction_energy": 55,
   "error": 3,
   "type": "[1,3] hydrogen shift"
  },
  {
   "product": "C#CCC(=O)C(=O)/C=C(\\N)O",
   "reaction_energy": 21,
   "error": 3,
   "type": "[1,3] hydrogen shift"
  },
  {
   "product": "C#CCC1(O)OC(=N)CC1=O",
   "reaction_energy": 34,
   "error": 3
  },
  {
   "product": "C#CCC(=O)/C(O)=C\\C(N)=O",
   "reaction_energy": 21,
   "error": 3,
   "type": "[1,3] hydrogen shift"
  },
  {
   "product": "C#C/C=C(/O)C(=O)CC(N)=O",
   "reaction_energy": -3,
   "error": 3,
   "type": "[1,3] hydrogen shift"
  }
 ]
}

{
 "reactant": "CC(=O)CCC(=O)C(=O)CO",
 "reactions_kj_mol": [
  {
   "product": "CC1=CCC(=O)C(O)(CO)O1",
   "reaction_energy": 23,
   "error": 2
  },
  {
   "product": "C=O.CC(=O)CCC(O)=C=O",
   "reaction_energy": 190,
   "error": 2,
   "type": "loss of formaldehyde"
  },
  {
   "product": "CC(=O)CCC(=O)C1(O)CO1",
   "reaction_energy": 72,
   "error": 2
  },
  {
   "product": "CC(=O)C/C=C(/O)C(=O)CO",
   "reaction_energy": 41,
   "error": 2,
   "type": "[1,3] hydrogen shift"
  },
  {
   "product": "C/C(O)=C/CC(=O)C(=O)CO",
   "reaction_energy": 55,
   "error": 2,
   "type": "[1,3] hydrogen shift"
  },
  {
   "product": "CCC(C)=O.O=C1COC1=O",
   "reaction_energy": 89,
   "error": 2
  }
 ]
}

{
 "reactant": "CC(=O)CCC(=O)C(=O)CC#N",
 "reactions_kj_mol": [
  {
   "product": "CC1=CCC(O)(C(=O)CC#N)O1",
   "reaction_energy": 29,
   "error": 4
  },
  {
   "product": "C=C1CCC(O)(C(=O)CC#N)O1",
   "reaction_energy": 40,
   "error": 4
  },
  {
   "product": "CC(=O)CCC1(O)O/C1=C/C#N",
   "reaction_energy": 122,
   "error": 4
  },
  {
   "product": "CC(=O)C/C=C1/OC1(O)CC#N",
   "reaction_energy": 140,
   "error": 4
  },
  {
   "product": "CC(=O)CCC(=O)/C(O)=C/C#N",
   "reaction_energy": 15,
   "error": 4,
   "type": "[1,3] hydrogen shift"
  },
  {
   "product": "CC(=O)C/C=C(/O)C(=O)CC#N",
   "reaction_energy": 43,
   "error": 4,
   "type": "[1,3] hydrogen shift"
  },
  {
   "product": "C/C(O)=C/CC(=O)C(=O)CC#N",
   "reaction_energy": 46,
   "error": 4,
   "type": "[1,3] hydrogen shift"
  },
  {
   "product": "CC(=O)C/C=C1\\OC(=N)CC1=O",
   "reaction_energy": 23,
   "error": 4
  },
  {
   "product": "CC(=O)C/C=C(\\O)C(=O)CC#N",
   "reaction_energy": 19,
   "error": 4,
   "type": "[1,3] hydrogen shift"
  }
 ]
}

{
 "reactant": "CN(C)CC(=O)C(=O)CN",
 "reactions_kj_mol": [
  {
   "product": "C=N.CN(C)CC(O)=C=O",
   "reaction_energy": 186,
   "error": 3
  },
  {
   "product": "CN(C)C=C=O.NCC=O",
   "reaction_energy": 144,
   "error": 3
  },
  {
   "product": "CN(C)/C=C(\\O)C(=O)CN",
   "reaction_energy": -20,
   "error": 3,
   "type": "[1,3] hydrogen shift"
  }
 ]
}

{
 "reactant": "CC(=O)C(=O)CBr",
 "reactions_kj_mol": [
  {
   "product": "CC1(O)O/C1=C/Br",
   "reaction_energy": 150,
   "error": 2
  },
  {
   "product": "CC(=O)C1(Br)CO1",
   "reaction_energy": 102,
   "error": 2
  },
  {
   "product": "C=C=O.CC(=O)Br",
   "reaction_energy": 64,
   "error": 2,
   "type": "loss of ketene"
  },
  {
   "product": "C=C(O)C(=O)CBr",
   "reaction_energy": 19,
   "error": 2,
   "type": "[1,3] hydrogen shift"
  },
  {
   "product": "CC(=O)/C(O)=C\\Br",
   "reaction_energy": 24,
   "error": 2,
   "type": "[1,3] hydrogen shift"
  }
 ]
}

{
 "reactant": "N#CCC(=O)C(=O)CCN",
 "reactions_kj_mol": [
  {
   "product": "N#CCC1(O)NCCC1=O",
   "reaction_energy": -27,
   "error": 3
  },
  {
   "product": "C=C(O)C(=O)CC#N.C=N",
   "reaction_energy": 118,
   "error": 3
  },
  {
   "product": "N#C/C=C(/O)C(=O)CCN",
   "reaction_energy": 1,
   "error": 3,
   "type": "[1,3] hydrogen shift"
  },
  {
   "product": "N#CCC(=O)/C(O)=C\\CN",
   "reaction_energy": 30,
   "error": 3,
   "type": "[1,3] hydrogen shift"
  },
  {
   "product": "N=C=CC(=O)C(=O)CCN",
   "reaction_energy": 79,
   "error": 3
  }
 ]
}

{
 "reactant": "CC(=O)OCC(=O)C(=O)C[SiH3]",
 "reactions_kj_mol": [
  {
   "product": "CC(=O)OCC1(O)O/C1=C/[SiH3]",
   "reaction_energy": 135,
   "error": 3
  },
  {
   "product": "CC(=O)O/C=C1/OC1(O)C[SiH3]",
   "reaction_energy": 158,
   "error": 3
  },
  {
   "product": "CC(=O)OCC(=O)/C(O)=C/[SiH3]",
   "reaction_energy": 30,
   "error": 3,
   "type": "[1,3] hydrogen shift"
  },
  {
   "product": "C=[SiH2].CC(=O)OCC(=O)C=O",
   "reaction_energy": 218,
   "error": 3
  }
 ]
}

{
 "reactant": "C=CCCC(=O)C(=O)CSC",
 "reactions_kj_mol": [
  {
   "product": "CSCC1(O)CC=CCC1=O",
   "reaction_energy": -65,
   "error": 3
  },
  {
   "product": "CSCC(=O)C1(O)CC=CC1",
   "reaction_energy": -45,
   "error": 3
  },
  {
   "product": "C=CC=C.CSCC(=O)C=O",
   "reaction_energy": 111,
   "error": 3,
   "type": "loss of butadiene"
  },
  {
   "product": "CSCC(=O)C1=CCC(C)O1",
   "reaction_energy": -28,
   "error": 3
  },
  {
   "product": "CSCC(=O)C1(O)C=CCC1",
   "reaction_energy": -40,
   "error": 3
  }
 ]
}